Easiest calculated reactions found for O=S(=O)(Cl)CBr, by partner (gas phase, electronic energies; reactants and products apart; closed-shell steps only)

| partner | products | barrier (kcal/mol) | reaction energy (kcal/mol) |
|---|---|---|---|
| methylborane | CBO[SH](=O)(Cl)CBr | 20.0 ± 0.6 | -6.6 ± 0.6 |
| dimethylborane | CB(C)O[SH](=O)(Cl)CBr | 20.1 ± 0.6 | -4.7 ± 0.6 |
| hydroxyborane | O=[SH](Cl)(CBr)OBO | 24.7 ± 0.7 | 3.0 ± 0.6 |
| hydroxylamine | Cl.O=S(=O)(CBr)NO | 25.6 ± 0.6 | -4.7 ± 0.6 |
| ozone | O=S(=O)(Cl)C(Br)OOO | 28.7 ± 2.1 | -38.5 ± 0.6 |
| nitrone | CN(CCl)OS(=O)(=O)CBr | 33.6 ± 0.7 | -23.6 ± 0.7 |
| methanol | COS(=O)(=O)CBr.Cl | 33.8 ± 0.6 | -10.4 ± 0.6 |
| phosphaethene | CPOS(=O)(Cl)=CBr | 34.5 ± 0.6 | 9.1 ± 0.6 |
| ethanol | CCOS(=O)(=O)CBr.Cl | 40.4 ± 0.6 | -10.9 ± 0.6 |
| silane | O=[SH](Cl)(CBr)O[SiH3] | 46.9 ± 0.5 | 2.8 ± 0.5 |
| isoprene | C=CC(C)(C)OS(=O)(Cl)=CBr | 53.5 ± 0.8 | 32.7 ± 0.8 |
| N,N-dimethylvinylamine | CN(C)CCOS(=O)(Cl)=CBr | 64.9 ± 0.8 | 33.7 ± 0.8 |